Computed reactant, transition state and product (gas phase, electronic energies; ±0.6 kcal/mol)

C=CC(=O)CC=C=S → C=CC1C=CC(=S)O1

Start (Å)
C 2.24 -0.27 1.56
C 1.29 -0.79 0.78
C 0.27 0.09 0.14
O 0.27 1.29 0.28
C -0.77 -0.63 -0.68
C -1.83 0.24 -1.27
C -1.96 1.55 -1.18
S -2.24 3.08 -1.17
H 2.99 -0.90 2.03
H 2.28 0.79 1.73
H 1.23 -1.85 0.58
H -0.25 -1.18 -1.46
H -1.22 -1.40 -0.04
H -2.61 -0.25 -1.85

Saddle point (Å), 30.5 kcal/mol above the start
C 2.08 0.05 1.44
C 1.26 -0.73 0.72
C 0.10 -0.21 0.03
O -0.27 1.05 0.17
C -0.77 -0.85 -0.92
C -1.64 0.15 -1.41
C -1.36 1.35 -0.74
S -1.98 2.86 -0.75
H 2.95 -0.36 1.92
H 1.88 1.11 1.54
H 1.45 -1.79 0.60
H -0.57 -1.83 -1.33
H -1.02 -1.07 0.30
H -2.43 0.02 -2.12

Product (Å), -16.2 kcal/mol from the start
C 2.05 0.23 0.82
C 1.17 -0.75 0.64
C -0.31 -0.55 0.52
O -0.65 0.84 0.64
C -0.87 -0.94 -0.81
C -1.43 0.13 -1.38
C -1.29 1.27 -0.47
S -1.78 2.80 -0.68
H 3.10 0.02 0.89
H 1.72 1.26 0.90
H 1.49 -1.78 0.57
H -0.79 -1.93 -1.21
H -0.83 -1.07 1.33
H -1.91 0.22 -2.34

Bond lengths, start to saddle to product (Å; atoms in order): C5-H13 1.10, 1.27, 2.15; C3-H13 2.11, 1.44, 1.09; O4-C7 2.67, 1.45, 1.35


O=C=C=C1O[C@H]2N[C@@H]12 → O=C=C=C=CNC=O

Start (Å)
O 3.49 1.25 -1.84
C 2.44 1.10 -1.37
C 1.22 1.13 -0.92
C 0.41 0.29 -0.30
O 0.63 -1.02 0.09
C -0.75 -1.11 0.52
N -0.89 -0.19 1.62
C -1.00 0.29 0.18
H -1.27 -2.04 0.39
H -1.84 -0.25 1.97
H -1.85 0.83 -0.18

Saddle point (Å), 27.6 kcal/mol above the start
O 3.23 0.86 -2.31
C 2.24 0.89 -1.69
C 1.11 1.05 -1.10
C 0.37 0.48 -0.17
O 0.72 -0.96 0.35
C -0.51 -1.20 0.73
N -1.03 -0.27 1.61
C -0.88 0.64 0.41
H -1.01 -2.11 0.42
H -2.02 -0.46 1.74
H -1.63 1.37 0.18

Product (Å), -36.6 kcal/mol from the start
O 3.29 1.66 -2.38
C 2.35 1.42 -1.74
C 1.33 1.19 -0.99
C 0.29 0.83 -0.35
O 0.59 -1.72 0.36
C -0.50 -1.66 0.90
N -1.26 -0.53 0.92
C -0.85 0.66 0.30
H -0.97 -2.50 1.41
H -2.15 -0.55 1.36
H -1.53 1.49 0.38

Bond lengths, start to saddle to product (Å; atoms in order): C4-O5 1.39, 1.57, 2.66; C6-C8 1.47, 1.90, 2.42